Calculated relative energies of isomers, kJ/mol (electronic energies, gas phase; best shapes found; machine-learned potential)

isomer,energy
FC1CCCCCN1,0
CC/C=N/C(F)CC,39 ± 2
C=CC(F)NCCC,77 ± 2
CCCN1[C@@H](C)[C@H]1F,126 ± 2

isomer,energy
CC[C@H]1COC(OC)=C[C@H]1C,0
CC[C@@H](C=O)[C@H](C)/C=C/OC,44 ± 2
CO[C]OC[C@@H]1CCC[C@H]1C,120 ± 2

isomer,energy
O=C1C=CC=N1,0
[C-]#[N+]C(=O)C=C,75 ± 2
N=C=CC=C=O,113 ± 2
O=C1C=C[C]N1,126 ± 2
OC1=CC=C=N1,268 ± 9

isomer,energy
CC/C(C)=C(/F)CC,0
CCC(CC)=C(C)F,0
C/C=C(\CC)C(C)F,3 ± 2

isomer,energy
COC1=C(C)C[C@H](C)C[C@H]1C,0
C=CCC(C)C/C(C)=C/OC,99 ± 2
C=CCC(C)C(OC)=C(C)C,104 ± 2

isomer,energy
CC(C=S)CCl,0
CCC(Cl)C=S,0
C[C@H]1[C@@H](S)[C@H]1Cl,46 ± 2